Computed reactions, easiest found (electronic energies, gas phase; products apart; machine-learned potential)

product, barrier, reaction energy (kJ/mol)

SN1C=NCO1
S.c1ncon1	151 ± 2	-104 ± 2  (loss of hydrogen sulfide)
OC/N=C\N=S	159 ± 2	-28 ± 9
[C-]#[N+]CONS	269 ± 2	+88 ± 2

* * *

CC/N=C/C(C)(Cl)N(C)C
C=C(/C=N/CC)N(C)C.Cl	98 ± 3	+72 ± 3  (loss of hydrogen chloride)
CC/N=[C-]/C(C)(Cl)[NH+](C)C	271 ± 3	+259 ± 3  ([1,3] hydrogen shift)